Loss of formic acid, calculated barrier and reaction energy (electronic energies, gas phase; products apart; closed-shell steps only; machine-learned potential, ±2 kJ/mol)

barrier, reaction energy in kJ/mol
CCC(CS)OC=O>>C/C=C/CS.O=CO  216  65
CCC(CS)OC=O>>CC/C=C\S.O=CO  208  66
C/C=C\C(N)COC=O>>C=C(N)/C=C\C.O=CO  243  35
CC[C@H]1O[C@@H](O)O[C@H]1C>>CCC(C)C=O.O=CO  306  14
CNC(C)C(O)O>>CCNC.O=CO  354  26
C/C=C\C(N)COC=O>>C/C=C\C1CN1.O=CO  216  107